Computed reactions and barriers (gas phase, electronic energies; products apart; machine-learned potential)

C[C@@H:1](N=[O:2])[C@H:3](SC1=CC1)[OH:4]>>C/[CH:1]=N\[OH:2].C1=C(S[CH:3]=[O:4])C1
broken C1–C3, O4–H5; formed O2–H5
activation energy 30.9 ± 0.7 kcal/mol, ΔE = -5.7 ± 0.7 kcal/mol

C[C@@H](N=O)[C@@H:1]([OH:2])[S:3]C1=[CH:4]C1>>C1C(=[S:3])[CH2:4]1.CC(N=O)[CH:1]=[O:2]
broken C1–S3, O2–H5; formed C4–H5
activation energy 32.0 ± 0.7 kcal/mol, ΔE = 1.0 ± 0.7 kcal/mol

C[C@@H]([N:1]=O)[C@@H:2](O)SC1=CC1>>CC([NH:1][O-])/[C:2](O)=[S+]/C1=CC1
broken C2–H3; formed N1–H3
activation energy 41.4 ± 0.7 kcal/mol, ΔE = 25.6 ± 2.1 kcal/mol

C[C@@H](N=O)[C@@H:1]([OH:2])[S:3]C1=CC1>>C1=C([SH:3])C1.CC(N=O)[CH:1]=[O:2]
broken C1–S3, O2–H4; formed S3–H4
activation energy 52.0 ± 0.7 kcal/mol, ΔE = 16.5 ± 0.7 kcal/mol